[1,5] shift of a group: 6 computed examples (gas phase, electronic energies; closed-shell steps only; from a machine-learned potential, ±0.7 kcal/mol)

reaction energy in kcal/mol
CCC1=C(C)N=CC1F | CCC1=CC(F)N=C1C | -7.8
CC/C(=C/C=S)OC | CCC(=O)/C=C\SC | -18.8
C#C/C(=C\N(C)N)C(=S)N=C | C=NC(=S)C(=C=CN)/C=N/C | -19.4
C=C=C(/C=N\N=C)OC | C=C=C=C/N=N\COC | 22.7
C/C=C/C(C)=C=C(Cl)OC | COC(C)/C=C(/C)C#CCl | 7.3
CNC(=O)/C(Cl)=C(/C)SC | CN/C(OC)=C(\Cl)C(C)=S | 25.6